Computed reactions, easiest found (gas phase, no zero-point energy; closed-shell steps only; machine-learned potential)

**CCO[C@@H](C)[C@H]1C[C@@H]1CO**

| product | reaction energy (kJ/mol) | barrier (kJ/mol) |
|---|---|---|
| C=C(CO)CC(C)OCC | -40 ± 2 | 307 ± 9 |